Computed reactant, transition state and product (gas phase, no zero-point energy; machine-learned potential, ±1.2 kcal/mol)

C/C(S)=C1\CP1 → C[C@]1(S)[C@@H]2CP21

13
reactant, positions in Å
C 1.51 -0.55 1.02
C 0.64 -0.54 -0.20
S 1.35 -1.39 -1.57
C -0.54 0.05 -0.25
C -1.50 0.79 0.57
P -2.05 0.34 -1.18
H 1.03 0.01 1.82
H 1.68 -1.57 1.36
H 2.48 -0.11 0.81
H 0.31 -1.21 -2.40
H -2.03 0.26 1.36
H -1.32 1.83 0.78
H -1.63 1.56 -1.77

13
transition state, 38.9 kcal/mol above the reactant
C 1.41 -0.46 0.94
C 0.63 -0.35 -0.33
S 1.34 -1.09 -1.73
C -0.57 0.34 -0.43
C -1.59 0.70 0.58
P -2.33 0.24 -1.07
H 1.00 0.20 1.70
H 1.38 -1.49 1.32
H 2.46 -0.21 0.79
H 0.20 -1.17 -2.43
H -1.73 -0.06 1.35
H -1.66 1.72 0.94
H -0.61 1.09 -1.28

13
product, -4.9 kcal/mol relative to the reactant
C 0.92 -1.08 0.80
C 0.22 -0.46 -0.38
S 0.94 -1.08 -1.91
C -0.23 0.95 -0.40
C -1.13 1.11 0.76
P -1.66 -0.22 -0.44
H 0.48 -0.76 1.74
H 0.86 -2.17 0.75
H 1.98 -0.80 0.80
H 0.06 -0.50 -2.73
H -0.79 0.82 1.75
H -1.77 1.98 0.75
H 0.04 1.69 -1.13

Changing bonds at start, saddle and product (Å; atoms numbered as listed): P6–H13 1.42, 1.93, 2.65; C2–P6 3.00, 3.11, 1.89; C4–H13 2.40, 1.14, 1.08


CC=C=CC(C)(C)C → C/C=C\C1CC1(C)C

22
reactant, positions in Å
C -2.13 2.40 1.43
C -1.99 0.90 1.37
C -1.38 0.26 0.42
C -0.74 -0.37 -0.54
C 0.73 -0.72 -0.54
C 1.42 -0.23 0.73
C 1.39 -0.08 -1.76
C 0.86 -2.24 -0.64
H -3.18 2.69 1.42
H -1.63 2.87 0.58
H -1.69 2.79 2.35
H -2.44 0.33 2.18
H -1.31 -0.69 -1.42
H 0.96 -0.68 1.62
H 2.47 -0.51 0.71
H 1.34 0.85 0.82
H 2.44 -0.35 -1.81
H 0.91 -0.41 -2.68
H 1.31 1.01 -1.71
H 1.91 -2.53 -0.71
H 0.43 -2.73 0.24
H 0.34 -2.62 -1.53

22
transition state, 60.5 kcal/mol above the reactant
C -2.49 2.04 1.16
C -1.91 0.72 1.58
C -0.85 0.12 0.93
C -0.50 -0.15 -0.34
C 0.92 -0.63 -0.54
C 1.62 -0.29 0.74
C 1.54 0.10 -1.73
C 0.93 -2.14 -0.79
H -3.58 1.98 1.12
H -2.12 2.33 0.18
H -2.24 2.83 1.88
H -2.25 0.30 2.51
H -1.19 -0.07 -1.18
H 0.15 -0.19 1.54
H 2.18 -1.05 1.27
H 1.96 0.73 0.87
H 2.56 -0.25 -1.91
H 0.96 -0.08 -2.64
H 1.57 1.18 -1.56
H 1.95 -2.49 -0.93
H 0.49 -2.66 0.06
H 0.35 -2.39 -1.68

22
product, -4.0 kcal/mol relative to the reactant
C -2.68 1.42 0.82
C -1.98 0.27 1.47
C -0.72 -0.14 1.25
C 0.25 0.45 0.31
C 1.11 -0.42 -0.58
C 1.73 0.28 0.58
C 1.41 0.12 -1.96
C 0.95 -1.92 -0.54
H -3.63 1.09 0.40
H -2.09 1.86 0.02
H -2.90 2.20 1.55
H -2.55 -0.28 2.22
H -0.04 1.39 -0.13
H -0.37 -1.00 1.82
H 1.99 -0.32 1.45
H 2.38 1.12 0.39
H 2.35 -0.28 -2.33
H 0.62 -0.15 -2.66
H 1.49 1.21 -1.94
H 1.82 -2.40 -0.98
H 0.84 -2.29 0.48
H 0.07 -2.23 -1.11

Changing bonds at start, saddle and product (Å; atoms numbered as listed): C6–H14 1.09, 1.67, 2.75; C3–H14 2.79, 1.21, 1.08; C4–C6 2.51, 2.39, 1.52